Calculated reactions, lowest barriers found (electronic energies, gas phase; relative to the pair in contact; products in contact; closed-shell steps only; from a machine-learned potential, ±0.6 kcal/mol)

**COC(=O)CC(=O)SC.[Cl-]**
1. COC(=O)CCl.C[S-].[C-]#[O+]; Ea = 55.4 kcal/mol, ΔE = +42.2 kcal/mol  (loss of carbon monoxide)
2. CCl.COC(=O)CC(=O)[S-]; Ea = 61.5 kcal/mol, ΔE = +9.2 kcal/mol  (substitution at carbon)
3. CCl.CSC(=O)CC(=O)[O-]; Ea = 63.5 kcal/mol, ΔE = +5.2 kcal/mol  (substitution at carbon)

* * *

**CSC(=O)CC(C)C.[Cl-]**
1. CC(C)CC(=O)[S-].CCl; Ea = 63.5 kcal/mol, ΔE = +12.0 kcal/mol  (substitution at carbon)

* * *

**C#CCCC(=O)SC.[Cl-]**
1. CSC(=O)CC/[C-]=C/Cl; Ea = 41.4 kcal/mol, ΔE = +37.9 kcal/mol  (addition)
2. C#C.C=CC(=O)SC.[Cl-]; Ea = 61.7 kcal/mol, ΔE = +18.4 kcal/mol  (loss of acetylene)
3. C#CCCC(=O)[S-].CCl; Ea = 63.3 kcal/mol, ΔE = +11.2 kcal/mol  (substitution at carbon)
4. CSC(=O)CCCl.[C-]#C; Ea = 63.4 kcal/mol, ΔE = +51.2 kcal/mol  (substitution at carbon)

* * *

**CSC(=O)CC=O.[Cl-]**
1. CSC([O-])CC(=O)Cl; Ea = 29.4 kcal/mol, ΔE = +25.2 kcal/mol
2. CCl.O=CCC(=O)[S-]; Ea = 64.0 kcal/mol, ΔE = +10.8 kcal/mol  (substitution at carbon)

* * *

**CSC(=O)C[N+](=O)[O-].[Cl-]**
1. CCl.O=C([S-])C[N+](=O)[O-]; Ea = 60.0 kcal/mol, ΔE = +5.5 kcal/mol  (substitution at carbon)

* * *

**CSC(=O)CS.[Cl-]**
1. CSC(=O)CCl.[SH-]; Ea = 26.1 kcal/mol, ΔE = +21.3 kcal/mol  (substitution at carbon)
2. CCl.O=C([S-])CS; Ea = 58.0 kcal/mol, ΔE = +4.9 kcal/mol  (substitution at carbon)
3. C[S-].SCCl.[C-]#[O+]; Ea = 58.6 kcal/mol, ΔE = +41.3 kcal/mol  (loss of carbon monoxide)